Computed reactions, easiest found (gas phase, electronic energies; ±0.6 kcal/mol)

reaction, reaction energy, barrier (kcal/mol)
CC1C(OSS)=C1SN -> C/C=C(/[C]SN)OSS | -2.9 | 19.4